Calculated barriers for different R in [R]C=CC=C with silane (addition) (gas phase, electronic energies; relative to separate molecules; lowest routes found; ±0.5 kcal/mol)

R = cyanomethyl: C=C/C=C/CC#N.[SiH4] → N#CCC/C=C\C[SiH3]

| R | barrier (kcal/mol) | reaction energy (kcal/mol) |
|---|---|---|
| methyl | 32.7 | -26.5 |
| dimethylphosphino | 32.9 | -27.8 |
| fluoromethyl | 33.1 | -28.3 |
| chloro | 33.8 | -28.1 |
| cyanomethyl | 34.5 | -28.1 |
| acetamido | 36.1 | -24.6 |